Calculated barriers (gas phase, electronic energies; relative to separate molecules; closed-shell steps only; machine-learned potential)

{
  "reactant": "N=C(SN)C1C=CCC1",
  "reactions_kcal_mol": [
    {
      "product": "NS[C@@]1(N)[C@@H]2C=CC[C@@H]21",
      "barrier": 50,
      "error": 1
    },
    {
      "product": "N=C1SN[C@@H]2CC[C@H]1C2",
      "barrier": 72,
      "error": 2
    },
    {
      "product": "N=C1SN[C@@H]2CCC[C@H]12",
      "barrier": 79,
      "error": 1
    },
    {
      "product": "NSC1=N[C@@H]2CC[C@H]1C2",
      "barrier": 90,
      "error": 1
    },
    {
      "product": "NSC1=N[C@@H]2CCC[C@H]12",
      "barrier": 92,
      "error": 1
    }
  ]
}
{
  "reactant": "C=NCC(C)(CN)OC",
  "reactions_kcal_mol": [
    {
      "product": "COC1(C)CNCNC1",
      "barrier": 55,
      "error": 1
    },
    {
      "product": "C=N/C=C(/C)CN.CO",
      "barrier": 64,
      "error": 1,
      "type": "loss of methanol"
    },
    {
      "product": "C=NCC(=C)CN.CO",
      "barrier": 69,
      "error": 1,
      "type": "loss of methanol"
    },
    {
      "product": "COC1(C)CNN(C)C1",
      "barrier": 82,
      "error": 1
    },
    {
      "product": "C=NCC(C)CN.C=O",
      "barrier": 90,
      "error": 2,
      "type": "loss of formaldehyde"
    },
    {
      "product": "COC1(CN)CCNC1",
      "barrier": 98,
      "error": 1
    }
  ]
}
{
  "reactant": "C1=NCN=CC1.FC(=S)C1C=C1",
  "reactions_kcal_mol": [
    {
      "product": "FC(=S)[C@@H]1C[C@H]1[C@@H]1CC=NC=N1",
      "barrier": 25,
      "error": 1,
      "type": "addition"
    },
    {
      "product": "FC(S)(C1C=C1)N1C=CC=NC1",
      "barrier": 29,
      "error": 1,
      "type": "addition"
    },
    {
      "product": "FC(SN1CCC=NC1)=C1C=C1",
      "barrier": 47,
      "error": 1,
      "type": "addition"
    }
  ]
}
{
  "reactant": "N#C[C@@H]1N[C@H]1S.NC1OC(=O)O1",
  "reactions_kcal_mol": [
    {
      "product": "N=C(NC1OC(=O)O1)[C@@H]1N[C@H]1S",
      "barrier": 59,
      "error": 1,
      "type": "addition"
    }
  ]
}
{
  "reactant": "BCOC(C)CCl",
  "reactions_kcal_mol": [
    {
      "product": "CC(CCl)[O+]1[BH2-]C1",
      "barrier": 6,
      "error": 1,
      "type": "ring closure (ring of 3)"
    },
    {
      "product": "ClCC1CBCO1.[H][H]",
      "barrier": 26,
      "error": 1,
      "type": "loss of hydrogen"
    },
    {
      "product": "C=[O+][BH2-]C(C)CCl",
      "barrier": 51,
      "error": 1
    },
    {
      "product": "BCOC(=C)C.Cl",
      "barrier": 62,
      "error": 1,
      "type": "loss of hydrogen chloride"
    },
    {
      "product": "BCOC(Cl)CC",
      "barrier": 69,
      "error": 1
    }
  ]
}
{
  "reactant": "CC[C@@H](N=S)[C@H](N)O",
  "reactions_kcal_mol": [
    {
      "product": "CC/C=N/S.NC=O",
      "barrier": 21,
      "error": 2
    },
    {
      "product": "CC/C=N/S.N=CO",
      "barrier": 25,
      "error": 2
    },
    {
      "product": "CC/C=N\\S.N=CO",
      "barrier": 26,
      "error": 2
    },
    {
      "product": "C=C.NC(O)/C=N/S",
      "barrier": 39,
      "error": 2,
      "type": "loss of ethylene"
    },
    {
      "product": "CC[C@H]1NSN[C@@H]1O",
      "barrier": 43,
      "error": 2
    }
  ]
}
{
  "reactant": "COC(=O)[C@@]1(OC)C[C@H]1C",
  "reactions_kcal_mol": [
    {
      "product": "C=CC/C(OC)=C(/O)OC",
      "barrier": 74,
      "error": 1
    }
  ]
}
{
  "reactant": "NC(CONP)C(O)=C=C=O",
  "reactions_kcal_mol": [
    {
      "product": "NC(CONP)C(=O)C=C=O",
      "barrier": 35,
      "error": 1,
      "type": "[1,3] hydrogen shift"
    },
    {
      "product": "N=P.NC(CO)C(O)=C=C=O",
      "barrier": 49,
      "error": 1
    },
    {
      "product": "NC1CON(P)C(=O)C=C1O",
      "barrier": 55,
      "error": 1
    },
    {
      "product": "NC(CONP)C(=O)C#CO",
      "barrier": 59,
      "error": 1,
      "type": "[1,5] hydrogen shift"
    },
    {
      "product": "NC(C=O)C(O)=C=C=O.NP",
      "barrier": 83,
      "error": 1
    }
  ]
}